Calculated reactions, lowest barriers found (gas phase, electronic energies; reactants and products apart; closed-shell steps only; machine-learned potential, ±0.03 eV)

reaction, barrier, reaction energy (eV)
C=[N+](C)[O-].CC(=O)C(C)=C=O>>CC(=O)/C(C)=C1\OCN(C)O1  0.35  -0.90
C=[N+](C)[O-].CC(=O)C(C)=C=O>>CC#COCN(C)OC(C)=O  2.08  +0.59
CC(=O)COC[O+](C)[B-](F)(F)F>>C=[O+][B-](F)(F)F.COCC(C)=O  2.44  +0.74
CC(=O)COC[O+](C)[B-](F)(F)F>>CC(=O)COCOB(F)F.CF  2.76  +0.79
CC(=O)COC[O+](C)[B-](F)(F)F>>C=C(O)COC[O+](C)[B-](F)(F)F  3.01  +0.42
CC(=O)COC[O+](C)[B-](F)(F)F>>CCC(=O)OC[O+](C)[B-](F)(F)F  3.82  -0.93
C=C(CCC=O)C(C)(C)N>>C=C(C)C(C)(C)N.C=C=O  3.13  +0.88
C=C(CCC=O)C(C)(C)N>>CC1(C)NC1(C)CCC=O  3.23  +0.31
C=C(CCC=O)C(C)(C)N>>CC(C)(N)C1=CC(O)CC1  3.29  -0.44
C=C(CCC=O)C(C)(C)N>>C=CCCC=O.CC(C)=N  4.33  +0.71